Calculated start, saddle point and product (gas phase, electronic energies; ±2 kJ/mol)

N#CC/C=C/CCl → C=CC(Cl)CC#N ([1,3] shift of a group)

Start (Å)
C 0.028 -0.273 0.640
C 0.040 0.704 -0.262
C 0.119 2.139 0.114
Cl -1.382 2.998 -0.364
C -0.032 -1.743 0.325
C -0.026 -2.025 -1.109
N -0.017 -2.221 -2.247
H 0.061 -0.034 1.698
H -0.012 0.476 -1.320
H 0.232 2.273 1.187
H 0.928 2.647 -0.402
H 0.816 -2.258 0.779
H -0.932 -2.184 0.758

Saddle point (Å), 220 kJ/mol above the start
C 0.082 -0.137 0.570
C 0.603 0.730 -0.371
C 0.658 2.059 -0.015
Cl -1.893 1.643 0.677
C -0.341 -1.542 0.293
C -0.229 -1.927 -1.113
N -0.115 -2.215 -2.225
H 0.052 0.162 1.607
H 0.671 0.430 -1.408
H 0.627 2.360 1.020
H 0.810 2.831 -0.755
H 0.268 -2.221 0.895
H -1.371 -1.671 0.624

Product (Å), 4 kJ/mol from the start
C -0.564 0.184 0.468
C 0.376 0.959 -0.391
C 1.241 1.837 0.108
Cl -2.258 0.611 0.046
C -0.390 -1.329 0.347
C -0.533 -1.804 -1.028
N -0.625 -2.173 -2.119
H -0.440 0.464 1.512
H 0.325 0.764 -1.455
H 1.286 2.042 1.169
H 1.924 2.376 -0.531
H 0.606 -1.594 0.702
H -1.124 -1.836 0.971

Changing bonds at start, saddle and product (Å; atoms numbered as listed): C3-Cl4 1.79, 2.68, 3.71; C1-Cl4 3.70, 2.66, 1.80